Computed reactions, easiest found (gas phase, electronic energies; relative to separate molecules; products apart, ions in contact)

Reactions of C=P.O=C1C=C(F)C(=O)N1

| product | barrier (kcal/mol) | reaction energy (kcal/mol) |
|---|---|---|
| O=C1NC(=O)[C@]2(F)PC[C@H]12 | 23.3 ± 2.1 | -31.8 ± 0.7 |
| CPOC1=NC(=O)C(F)=C1 | 23.4 ± 0.7 | -14.7 ± 0.7 |
| CPOC1=NC(=O)C=C1F | 23.6 ± 0.7 | -14.5 ± 0.7 |
| C=PC1(F)CC(=O)NC1=O | 26.9 ± 0.7 | -26.8 ± 0.7 |
| O=C1NC2=CC1(F)CPO2 | 38.6 ± 0.7 | 17.3 ± 0.7 |
| O=C1NC2=C(F)C1PCO2 | 42.3 ± 0.7 | 32.1 ± 0.7 |
| CPN1C(=O)C=C(F)C1=O | 42.5 ± 0.7 | -34.1 ± 0.7 |


Reactions of C=C(O)/N=C\Cl.CC1(S)C=NC1

| product | barrier (kcal/mol) | reaction energy (kcal/mol) |
|---|---|---|
| C=C(O)/N=C\[N+]1=CC(C)(S)C1.[Cl-] | 15.9 ± 0.8 | 10.3 ± 0.8 |


Reactions of CN=C=N.c1c[nH]cn1

| product | barrier (kcal/mol) | reaction energy (kcal/mol) |
|---|---|---|
| C/N=C(/N)C1C=NC=N1 | 32.0 ± 0.6 | -5.4 ± 0.6 |
| C/N=C(/N)n1ccnc1 | 34.5 ± 0.6 | -20.0 ± 0.6 |
| C=NC(=N)C1CN=CN1 | 40.1 ± 0.6 | -0.5 ± 0.6 |
| C=NC(=N)C1NC=CN1 | 52.3 ± 0.7 | 13.4 ± 0.6 |


Reactions of C=C/C=C/OC.CP(C)C1=CC(=O)NC1=O

| product | barrier (kcal/mol) | reaction energy (kcal/mol) |
|---|---|---|
| C/C=C\C(OC)N1C(=O)C=C(P(C)C)C1=O | 36.4 ± 1.1 | -16.5 ± 1.1 |


Reactions of NO.O=C1C=C(C2CO2)C(=O)N1

| product | barrier (kcal/mol) | reaction energy (kcal/mol) |
|---|---|---|
| NO[C@]1(O)NC(=O)C=C1[C@H]1CO1 | 37.5 ± 0.9 | -2.4 ± 0.8 |
| O=C1NC(=O)[C@H](NO)[C@H]1[C@@H]1CO1 | 41.3 ± 0.8 | -19.3 ± 0.8 |
| NO[C@H]1C(=O)NC(=O)[C@@H]1[C@H]1CO1 | 46.4 ± 0.8 | -13.7 ± 0.8 |
| NO[C@H]1C(=O)NC(=O)[C@@H]1[C@@H]1CO1 | 47.4 ± 0.8 | -13.4 ± 0.8 |
| NO.O=C=NC(=O)/C=C/C1CO1 | 60.3 ± 0.8 | 16.4 ± 0.8 |


Reactions of C=C=NCC(C)CN

| product | barrier (kcal/mol) | reaction energy (kcal/mol) |
|---|---|---|
| C=C(C)CN.CC#N | 40.8 ± 0.6 | -9.6 ± 0.6 |
| C=C1NCC(C)CN1 | 47.2 ± 0.6 | -22.7 ± 0.6 |
| C#CNCC(C)CN | 89.1 ± 0.6 | 14.1 ± 0.6 |


Reactions of C[C@H]1CC2=CN(C)P[C@@H](C1)O2

| product | barrier (kcal/mol) | reaction energy (kcal/mol) |
|---|---|---|
| C/N=C/C(=O)CC(C)CC=P | 31.8 ± 0.8 | 3.5 ± 0.8 |


Reactions of N=CC(Cl)C(F)=C=O

| product | barrier (kcal/mol) | reaction energy (kcal/mol) |
|---|---|---|
| [O-]C1=C(F)C(Cl)C=[NH+]1 | 1.8 ± 0.6 | 0.4 ± 0.6 |
| O=C1N=C[C@H](Cl)[C@@H]1F | 56.5 ± 0.6 | -30.2 ± 0.6 |
| N=C1C(=O)[C@H](F)[C@H]1Cl | 57.4 ± 0.6 | -8.2 ± 0.6 |
| N/C=C(/Cl)C(F)=C=O | 59.7 ± 0.6 | -1.4 ± 0.6 |